Computed reactions, easiest found (gas phase, electronic energies; reactants and products apart; closed-shell steps only)

Reactions of C=C/C=C\OC.O=[N+]([O-])COO
  C=C[C@H]1ON(COO)O[C@H]1OC   ΔE = -1.8 ± 0.9 kcal/mol   barrier 33.6 ± 0.8 kcal/mol  ([3+2] cycloaddition)
  CO/C=C\C1CON(COO)O1   ΔE = -4.1 ± 0.8 kcal/mol   barrier 34.7 ± 0.8 kcal/mol  ([3+2] cycloaddition)

Reactions of C=CN(C)C.OCCOO
  CC(OOCCO)N(C)C   ΔE = -20.5 ± 0.7 kcal/mol   barrier 27.2 ± 0.7 kcal/mol  (addition)
  C=C[N+](C)(C)[O-].OCCO   ΔE = -8.0 ± 0.7 kcal/mol   barrier 31.9 ± 0.7 kcal/mol

Reactions of CC(=O)O.CCCOO
  CCCOOC(C)=O.O   ΔE = -1.2 ± 0.4 kcal/mol   barrier 41.9 ± 0.4 kcal/mol

Reactions of CSCOO.FB(F)F
  C[S+](OCO)[B-](F)(F)F   ΔE = -54.9 ± 0.6 kcal/mol   barrier 42.3 ± 0.7 kcal/mol